Lowest calculated barriers found (electronic energies, gas phase; reactants and products apart; closed-shell steps only)

From CCN=C=C=C1C=NOC1C
  C/C=N\[C]/C=C1/C=NOC1C   barrier 225 ± 3 kJ/mol, energy change 23 ± 3 kJ/mol
  CCN=C=C=C(C=N)C(C)=O   barrier 244 ± 9 kJ/mol, energy change -103 ± 3 kJ/mol
  CCN=C=C1/C(=C/N=O)C1C   barrier 254 ± 3 kJ/mol, energy change 161 ± 3 kJ/mol
  CCN=C=Cc1cnoc1C   barrier 283 ± 3 kJ/mol, energy change -132 ± 3 kJ/mol
  CCN=C=C=C1[C]NOC1C   barrier 323 ± 3 kJ/mol, energy change 156 ± 3 kJ/mol

* * *

From C=C/N=C(/CN=C)NC
  C=CN1CN=CC1NC   barrier 225 ± 3 kJ/mol, energy change -23 ± 3 kJ/mol
  C=CN=C=NC.C=NC   barrier 279 ± 3 kJ/mol, energy change 96 ± 3 kJ/mol
  C=NCC(=N)/N=C\CC   barrier 283 ± 3 kJ/mol, energy change -29 ± 3 kJ/mol

* * *

From CCPC(C)=O.N[C@@H]1N2O[C@]12O
  CCP[C@@](C)(O)N[C@@H]1N2O[C@]12O   barrier 169 ± 4 kJ/mol, energy change -16 ± 4 kJ/mol